Calculated relative energies of isomers, kcal/mol (gas phase, electronic energies; best shapes found; ±0.6 kcal/mol)

C/C=C(\S)[Si](C)(S)OC < CCC(=S)[Si](C)(S)OC < CC/C=[S+]/[Si](C)([S-])OC < CCC(=S)[Si](C)([S-])[OH+]C
0, 3, 7, 25

O=C1[C@@H]2[C@@H](N3OCC[C@@H]3F)N12 < O=C1[C@H]2[C@@H](N3OCC[C@@H]3F)N12 < O=C=C1N[C@@H]1N1OCC[C@@H]1F
0, 2, 6

CCC(=O)C(NC)NC < C/C=C(/O)C(NC)NC < C/C=C(/OC)C(N)NC
0, 10, 13

C[C@@H]1CNC(=O)[C@H]1CO < C=NC(=O)C(CC)CO < C=N[C@@]1(O)OC[C@@H]1CC
0, 29, 44